Lowest calculated barriers found (gas phase, no zero-point energy; relative to separate molecules; closed-shell steps only)

reactant: C=CN(C)C.CC(=O)NC1CO1
product: C/C(=N/[C@@H]1CO1)O[C@@H](C)N(C)C
barrier: 130 ± 4 kJ/mol
reaction energy: 8 ± 4 kJ/mol

reactant: C=CN(C)C.CC(=O)NC1CO1
product: C=C(N[C@@H]1CO1)O[C@H](C)N(C)C
barrier: 149 ± 4 kJ/mol
reaction energy: 29 ± 4 kJ/mol

reactant: NN.OCC1CO1
product: NNCC(O)CO
barrier: 207 ± 2 kJ/mol
reaction energy: -138 ± 2 kJ/mol

reactant: NN.OCC1CO1
product: NNC(CO)CO
barrier: 217 ± 2 kJ/mol
reaction energy: -129 ± 2 kJ/mol

reactant: N#CCC1CO1.P
product: N=C(P)CC1CO1
barrier: 224 ± 2 kJ/mol
reaction energy: -22 ± 2 kJ/mol

reactant: N#CCC1CO1.P
product: N#CCC(O)CP
barrier: 256 ± 9 kJ/mol
reaction energy: -159 ± 2 kJ/mol